Calculated reactions, lowest barriers found (electronic energies, gas phase; reactants and products apart; closed-shell steps only; from a machine-learned potential, ±3 kJ/mol)

From C/C(S)=N\C#N.CC(=S)/C=N/Cl

| product | reaction energy (kJ/mol) | barrier (kJ/mol) | kind |
|---|---|---|---|
| CC(=S)N(C#N)C(C)(S)/C=N/Cl | -56 | 57 | addition |
| C[C@]1(/C=N/Cl)N=C=N[C@@](C)(S)S1 | 40 | 117 | [4+2] cycloaddition |
| C=C(S)N(C#N)C(C)(S)/C=N/Cl | 16 | 145 | addition |
| C[C@]1(/C=N/Cl)SN=C=N[C@@]1(C)S | 73 | 152 | [4+2] cycloaddition |

From C#CCCSSC

| product | reaction energy (kJ/mol) | barrier (kJ/mol) | kind |
|---|---|---|---|
| C#CC=C.CSS | 101 | 259 |  |
| C#CCC=S.CS | 126 | 302 | loss of methanethiol |
| C#CCCS.C=S | 137 | 303 |  |

From CC1NN1CN.O=CPF

| product | reaction energy (kJ/mol) | barrier (kJ/mol) | kind |
|---|---|---|---|
| C[C@@H]1NN1CN[C@H](O)PF | -64 | 99 | addition |
| C[C@@H]1N(CN)N1[C@@H](O)PF | -68 | 112 | addition |

From C=C(C)C(N)(Cl)OCO

| product | reaction energy (kJ/mol) | barrier (kJ/mol) | kind |
|---|---|---|---|
| C=C(C)C(=N)OCO.Cl | 24 | 71 | loss of hydrogen chloride |
| C=C(C)C(N)(O)Cl.C=O | 61 | 206 | loss of formaldehyde |
| CC1(C)OCOC1(N)Cl | -58 | 220 |  |
| C=C(C)C(=N)Cl.OCO | 35 | 228 |  |